[1,3] hydrogen shift, calculated (electronic energies, gas phase; closed-shell steps only; ±0.5 kcal/mol)

(barrier, reaction energy; kcal/mol)
- CSC(F)C(C)=S → C=C(S)C(F)SC: 60.0, 3.6
- CC[C@@H]1CCO[C@@H](C)C1=O → CCC1=C(O)C(C)OCC1: 72.5, 7.4
- CCN(C)/N=C(\C=O)C(C)=O → C=C(O)/C(C=O)=N/N(C)CC: 79.0, 11.8
- CN1CCC(N)(S)N1 → CN1CCC(N)([S-])[NH2+]1: 29.8, 13.3
- C1=NPCCC1 → C1CCP=NC1: 53.3, 2.5
- CCC(CC)=NC(C)S → C/C=C(\CC)NC(C)S: 65.2, 2.1